Calculated relative energies of isomers, kJ/mol (gas phase, no zero-point energy; best shapes found; ±3 kJ/mol)

C=C(C#N)/C(Cl)=C/CN < N#CC1=C(Cl)C(CN)C1 < N#C[C@H]1C[C@@H]2CN[C@@]21Cl < N=C=C1C[C@H]2[C@H](N)[C@@]12Cl
0, 25, 54, 182

C=C(F)C(=O)C=S < C=C(F)C12[CH-][S+]1O2 < F[C-]1CC2[S+]3OC123
0, 84, 248